Isomers by computed energy, kcal/mol (electronic energies, gas phase; best shapes found; from a machine-learned potential, ±0.6 kcal/mol)

C=P1(O)CCNCCO1 < OCP1CCNCCO1 < C=CNCCP(O)CO < C=NCCOP(C)CO < C=NCCP(CO)OC < C=POCCNCCO < O=CCNCCPCO < OCP1CC[NH2+]C[CH-]O1
0, 10, 12, 19, 25, 26, 28, 76